Calculated start, saddle point and product (electronic energies, gas phase; machine-learned potential, ±3 kJ/mol)

CN(O)C(=O)C(C)(Cl)CN → C/C(Cl)=C(\O)N(C)O.C=N

Start (Å)
C 0.7 2.6 1.1
N 0.8 1.2 0.9
O 0.7 0.4 2.0
C 0.4 0.7 -0.3
O 0.2 1.4 -1.3
C 0.3 -0.9 -0.5
C 0.3 -1.2 -1.9
Cl 1.9 -1.6 0.2
C -0.9 -1.5 0.3
N -2.1 -0.8 0.1
H -0.3 2.8 1.6
H 1.5 2.9 1.8
H 0.8 3.1 0.2
H 1.5 -0.1 2.1
H 1.1 -0.8 -2.5
H 0.2 -2.3 -2.0
H -0.6 -0.8 -2.4
H -0.7 -1.4 1.4
H -0.9 -2.5 0.1
H -2.2 0.1 0.4
H -2.3 -0.8 -0.9

Saddle point (Å), 230 kJ/mol above the start
C 0.5 2.4 1.3
N 0.9 1.0 1.1
O 2.3 0.8 1.3
C 0.4 0.4 -0.1
O -0.5 1.1 -0.7
C 0.6 -0.9 -0.4
C 0.4 -1.5 -1.7
Cl 1.5 -2.0 0.7
C -1.5 -1.2 0.5
N -2.3 -0.5 -0.2
H -0.6 2.5 1.3
H 0.9 2.6 2.3
H 0.9 3.0 0.6
H 2.7 1.3 0.6
H 1.3 -1.6 -2.3
H -0.1 -2.5 -1.7
H -0.2 -0.8 -2.3
H -1.2 -0.8 1.5
H -1.4 -2.3 0.3
H -1.5 0.5 -0.5
H -2.6 -0.9 -1.1

Product (Å), 175 kJ/mol from the start
C 0.4 2.3 1.5
N 1.0 1.0 1.2
O 2.4 1.0 1.4
C 0.6 0.4 -0.0
O -0.4 1.1 -0.6
C 1.1 -0.7 -0.5
C 0.7 -1.3 -1.9
Cl 2.1 -1.8 0.4
C -2.2 -1.5 0.6
N -2.3 -0.9 -0.5
H -0.6 2.3 1.5
H 0.8 2.6 2.5
H 0.8 3.1 0.7
H 2.7 1.3 0.6
H 1.6 -1.5 -2.4
H 0.1 -2.1 -1.8
H 0.2 -0.5 -2.5
H -1.4 -1.2 1.2
H -2.8 -2.3 0.9
H -1.1 0.5 -0.8
H -3.1 -1.3 -1.1

Bond lengths, start to saddle to product (Å; atoms in order): C6–C9 1.54, 2.30, 3.52; N10–H20 1.01, 1.29, 1.82; O5–H20 3.11, 1.19, 0.98